Easiest reactions found, calculated (gas phase, no zero-point energy; products apart; closed-shell steps only; machine-learned potential, ±0.6 kcal/mol)

reactant: C=CSC(CF)ONC
product: CC=S.CNO/C=C\F
barrier: 52.9 kcal/mol
reaction energy: +24.1 kcal/mol

reactant: C=CSC(CF)ONC
product: C[C@H]1S[C@@H](CF)ON1C
barrier: 55.1 kcal/mol
reaction energy: -18.5 kcal/mol

reactant: C=CSC(CF)ONC
product: C=CS[C-](CF)O[NH2+]C
barrier: 55.5 kcal/mol
reaction energy: +53.3 kcal/mol

reactant: C=CSC(CF)ONC
product: C=CSC(O)CF.C=N
barrier: 60.0 kcal/mol
reaction energy: -16.9 kcal/mol

reactant: C=CSC(CF)ONC
product: CNCC=S.O=CCF
barrier: 64.7 kcal/mol
reaction energy: -16.7 kcal/mol

reactant: C=C1CC(=N)CN1OC
product: C=C(C)N(CC#N)OC
barrier: 95.1 kcal/mol
reaction energy: +2.3 kcal/mol